Computed barriers and reaction energies (gas phase, electronic energies; reactants and products apart; closed-shell steps only; from a machine-learned potential)

CC[NH:1]C(=O)[N:2](C)N>>CC/[N:1]=C(\[O-])[NH+:2](C)N
broken N1-H3; formed N2-H3
activation energy 193 ± 2 kJ/mol, ΔE = 116 ± 2 kJ/mol

CC[NH:1]C(N(C)N)=[O:2]>>CC/[N:1]=C(\N(C)N)[OH:2]
broken N1-H3; formed O2-H3
activation energy 212 ± 2 kJ/mol, ΔE = 94 ± 2 kJ/mol

CCN[C:1](N(C)[NH2:3])=[O:2]>>CCN[C:1]1([OH:2])N(C)[NH:3]1
broken N3-H4; formed C1-N3, O2-H4
activation energy 274 ± 2 kJ/mol, ΔE = 162 ± 2 kJ/mol

CN(N)C(=O)[NH:3][CH2:2][CH3:1]>>CN(N)C(=O)[NH2:3].[CH2:1]=[CH2:2]
broken C1-H4, C2-N3; formed N3-H4
activation energy 361 ± 2 kJ/mol, ΔE = 87 ± 2 kJ/mol

CC[NH:1][C:2](=O)[N:3](C)N>>CC[N:1]=[C:2]=O.C[NH:3]N
broken N1-H4, C2-N3; formed N3-H4
activation energy 383 ± 2 kJ/mol, ΔE = 114 ± 2 kJ/mol

---

CO[C:2](N(C)O)([O:1]C)[NH:3]N>>CO/[C:2](N(C)O)=[N:3]\N.C[OH:1]
broken O1-C2, N3-H4; formed O1-H4
activation energy 203 ± 3 kJ/mol, ΔE = 43 ± 3 kJ/mol

COC(NN)(OC)[N:1]([CH3:2])[OH:3]>>COC(NN)(OC)[N:1]=[CH2:2].[OH2:3]
broken N1-O3, C2-H4; formed O3-H4
activation energy 264 ± 3 kJ/mol, ΔE = -96 ± 3 kJ/mol

CO[C:3](NN)([O:2][CH3:1])[N:4](C)O>>CO[C:3](NN)=[O:2].C[N:4](O)[CH3:1]
broken C1-O2, C3-N4; formed C1-N4
activation energy 277 ± 3 kJ/mol, ΔE = -82 ± 3 kJ/mol

---

CC(O)[OH:3].N[C@@H]1[CH2:1][Si@@H:2]1N>>C[C@@H](O)[O:3][Si@H:2](N)[C@H](N)[CH3:1]
broken C1-Si2, O3-H4; formed C1-H4, Si2-O3
activation energy 67 ± 3 kJ/mol, ΔE = -284 ± 3 kJ/mol

C[CH:3](O)O.N[C@@H:1]1C[Si@@H:2]1N>>C[C:3](O)(O)[SiH:2](N)C[CH2:1]N
broken C1-Si2, C3-H4; formed C1-H4, Si2-C3
activation energy 246 ± 3 kJ/mol, ΔE = -167 ± 3 kJ/mol

---

C=N[NH:1][CH:2]1C(SC)=[N:3]1>>C=N/[N:1]=[CH:2]/C(SC)=[NH:3]
broken N1-H4, C2-N3; formed N3-H4
activation energy 99 ± 9 kJ/mol, ΔE = -114 ± 2 kJ/mol

C=NN[CH:1]1[N:2]=[C:3]1[S:4]C>>C=NN[CH:1]([C:3]#[N:2])[S:4]C
broken C1-N2, C3-S4; formed C1-S4
activation energy 129 ± 3 kJ/mol, ΔE = -115 ± 2 kJ/mol

CS[C:4]1=N[CH:3]1[NH:2]N=[CH2:1]>>CS[C:4]1([CH2:1]N=[NH:2])N=[CH:3]1
broken N2-C3; formed C1-C4
activation energy 240 ± 2 kJ/mol, ΔE = 36 ± 2 kJ/mol

---

O=C/C(C#[CH:1])=C/[CH3:2]>>O=CC(=C=[CH2:1])C=[CH2:2]
broken C2-H3; formed C1-H3
activation energy 207 ± 1 kJ/mol, ΔE = 3 ± 1 kJ/mol

---

CCC(=[CH2:1])[NH:2][CH:3](C)[CH3:4]>>CCC([CH3:1])=[NH:2].C[CH:3]=[CH2:4]
broken N2-C3, C4-H5; formed C1-H5
activation energy 238 ± 2 kJ/mol, ΔE = 68 ± 2 kJ/mol

CCC(=[CH2:1])[NH:2]C(C)C>>CC/C([CH3:1])=[N:2]\C(C)C
broken N2-H3; formed C1-H3
activation energy 255 ± 2 kJ/mol, ΔE = -14 ± 2 kJ/mol

C=C(CC)[NH:1][CH:2](C)[CH3:3]>>C=C(CC)[NH2:1].C[CH:2]=[CH2:3]
broken N1-C2, C3-H4; formed N1-H4
activation energy 322 ± 2 kJ/mol, ΔE = 86 ± 2 kJ/mol

C=C([CH2:1]C)[NH:2]C(C)C>>C=C([CH-:1]C)[NH2+:2]C(C)C
broken C1-H3; formed N2-H3
activation energy 330 ± 2 kJ/mol, ΔE = 240 ± 2 kJ/mol

C=[C:1]([CH2:2]C)[NH:3]C(C)C>>C=[C:1]=[N:3]C(C)C.C[CH3:2]
broken C1-C2, N3-H4; formed C2-H4
activation energy 437 ± 3 kJ/mol, ΔE = 112 ± 2 kJ/mol

C=C(CC)[NH:1][CH:2](C)[CH3:3]>>C=C(CC)/[N:1]=[CH:2]\C.[CH4:3]
broken N1-H4, C2-C3; formed C3-H4
activation energy 444 ± 2 kJ/mol, ΔE = 76 ± 2 kJ/mol